Calculated reactions, lowest barriers found (gas phase, electronic energies; products apart, ions in contact; from a machine-learned potential)

From CC(C)=C=CCOC(C)C
→ C=CC=C(C)C.CC(C)=O: activation energy 41.6 ± 0.4 kcal/mol, ΔE -14.8 ± 0.4 kcal/mol


From N[C@]12C[C@@H](Cl)C1=NO2
→ NC1=C(N=O)C(Cl)C1: activation energy 17.9 ± 0.6 kcal/mol, ΔE -27.6 ± 0.6 kcal/mol
→ N#CC(Cl)CC(N)=O: activation energy 21.9 ± 2.1 kcal/mol, ΔE -104.3 ± 0.6 kcal/mol


From O=C1BCCP1
→ [O+]#C[BH-]1CCP1: activation energy 3.8 ± 0.4 kcal/mol, ΔE -9.4 ± 0.4 kcal/mol
→ BCCP=C=O: activation energy 31.5 ± 0.5 kcal/mol, ΔE 8.3 ± 0.4 kcal/mol
→ BC1CPC1=O: activation energy 35.5 ± 0.4 kcal/mol, ΔE 11.6 ± 0.4 kcal/mol
→ OC1=PCCB1: activation energy 48.9 ± 0.4 kcal/mol, ΔE -10.4 ± 0.4 kcal/mol


From COC[O+]1C[C@H]1[C@H]1CO1
→ COCOC[C@@H]1[C@H]2C[O+]12: activation energy 19.3 ± 0.4 kcal/mol, ΔE 14.2 ± 0.4 kcal/mol
→ COC/[O+]=C/CC1CO1: activation energy 44.2 ± 0.4 kcal/mol, ΔE -23.0 ± 0.4 kcal/mol
→ C=O.C[O+]1C[C@H]1[C@H]1CO1: activation energy 62.5 ± 0.4 kcal/mol, ΔE 9.9 ± 0.4 kcal/mol